Isomers by computed energy, kJ/mol (gas phase, electronic energies; best shapes found; machine-learned potential)

| isomer | energy |
|---|---|
| C=C(/C=C/OC(C)=O)CC | 0 |
| CC(=O)O/C=C/C1CCC1 | 38 ± 2 |
| CC(=O)OCC=C1CCC1 | 39 ± 2 |

| isomer | energy |
|---|---|
| CCCCNC(C)=O | 0 |
| CC(=O)CCCCN | 61 ± 2 |
| C/C(O)=C/CCCN | 76 ± 2 |

| isomer | energy |
|---|---|
| CCC/C(=C\N)[SiH2]S | 0 |
| CCC/C(=C\N)S[SiH3] | 53 ± 2 |
| CCCC1(CN)[SiH2]S1 | 58 ± 2 |
| CCCC(=S)C(N)[SiH3] | 122 ± 2 |

| isomer | energy |
|---|---|
| CCC(CN)CC(C)=O | 0 |
| CCC(/C=C/CO)CN | 85 ± 3 |
| CCC(/C=C\CO)CN | 88 ± 3 |
| CC[C@@H](CN)C[C@@H]1CO1 | 129 ± 3 |
| CC[C@H]1C[NH2+][C@H](C[O-])C1 | 261 ± 3 |

| isomer | energy |
|---|---|
| C[SiH2][C@@]1(PF)N[C@]1([SiH3])C=O | 0 |
| C[SiH2]/C(P)=[NH+]\C([SiH3])=C(/[O-])F | 12 ± 3 |
| C[SiH2][C@@]1(P)N[C@]1([SiH3])C(=O)F | 22 ± 3 |
| C[SiH2]C(=P)N/C([SiH3])=C(\O)F | 32 ± 3 |
| C[SiH2]/C(P)=N\C([SiH3])=C(/O)F | 46 ± 3 |

| isomer | energy |
|---|---|
| NCC(CCCO)c1ccco1 | 0 |
| NC/C(=C/C=C\C=O)CCCO | 68 ± 4 |
| NC[C@@H]1C[C@@H](CO)[C@]12C=CCO2 | 79 ± 4 |
| NCC(C=C=CC=O)CCCO | 127 ± 4 |

| isomer | energy |
|---|---|
| CC(=O)C/C(=C/C(=O)F)C(=O)[O-] | 0 |
| CC(=O)CC1=CC(=O)OC1([O-])F | 2 ± 4 |
| CC(=O)CC1=C([O-])OC(=O)C1F | 10 ± 4 |
| CC(=O)CC1(F)C=C([O-])OC1=O | 12 ± 4 |

| isomer | energy |
|---|---|
| C=C(CC=C=S)C(N)=O | 0 |
| NC(=O)[C@@]12CC(=S)[C@@H]1C2 | 19 ± 3 |
| C=C(CC1=CS1)C(N)=O | 110 ± 3 |
| C=C(CC1=CS1)C(=N)O | 158 ± 3 |
| NC(=O)C1=C[S+]2C[C-]2C1 | 159 ± 3 |

| isomer | energy |
|---|---|
| COP/C=C1\OC1=C=O | 0 |
| COPC#COC#CO | 129 ± 3 |
| COP=C=C=[O+]/[C-]=C/O | 191 ± 9 |

| isomer | energy |
|---|---|
| C[C@@H](C=N)[C@@]1(C=N)OS1 | 0 |
| CC1=C(OS)CNN=C1 | 8 ± 3 |
| CC1=CNNCC12OS2 | 37 ± 3 |
| CC1=C(O[S-])CN[NH+]=C1 | 78 ± 3 |